Computed reactions and barriers (gas phase, no zero-point energy)

CN1[C@@](C)(C#N)[C@@H:3]2[CH2:2][C@H:1]1[NH:4]2 → CN(C(C)(C#N)[CH:3]=[CH2:2])[CH:1]=[NH:4] (rearrangement): broken C1–C2, C3–N4; barrier 183 ± 9 kJ/mol, ΔE -49 ± 3 kJ/mol

C[C@]1(C#N)[C@@H]2C[C@H:2]([N:1]1C)[NH:3]2 → C[C@](C#N)([C@@H]1C[CH:2]=[N:3]1)[NH:1]C (rearrangement): broken N1–C2, N3–H4; formed N1–H4; barrier 241 ± 3 kJ/mol, ΔE -6 ± 3 kJ/mol

C[C@]1(C#N)[C@@H]2C[C@@H:2](N2)[N:1]1C → C[C@](C#N)([C@@H]1C[C:2]N1)[NH:1]C (rearrangement): broken N1–C2, C2–H3; formed N1–H3; barrier 270 ± 3 kJ/mol, ΔE 156 ± 3 kJ/mol

CN1[C@H]2C[C@H:1]([NH:2]2)[C@:3]1(C)C#[N:4] → CN(C1C[CH:1]=[N:2]1)[C:3](C)=C=[NH:4] (rearrangement): broken C1–C3, N2–H5; formed N4–H5; barrier 277 ± 3 kJ/mol, ΔE 125 ± 3 kJ/mol

CN1[C@H]2C[C@@H]([C@]1(C)[C:2]#[N:3])[NH:1]2 → CN1[C@H]2C[C@H]3[C@]1(C)[C:2](=[NH:3])[N:1]32 (rearrangement): broken N1–H4; formed N1–C2, N3–H4; barrier 393 ± 3 kJ/mol, ΔE 111 ± 3 kJ/mol